Addition, calculated barrier and reaction energy (electronic energies, gas phase; relative to separate molecules; closed-shell steps only; from a machine-learned potential, ±0.8 kcal/mol)

barrier, reaction energy in kcal/mol
CC1NC1=C=O.SC1C=COC1>>C[C@H]1[NH2+]/C1=C(/[O-])S[C@H]1C=COC1  9.6  -14.0
COCC(=O)O.O=C1NCCS1>>COCC(O)(O)OC1=NCCS1  23.2  11.0
C=C(C)B(N)S.N=CC#CC=O>>C=C(CC(O)C#CC=N)B(N)S  26.7  -18.1
BrC1=CCN1.N=C=CC(N)S>>N=C(C[C@H](N)S)[C@@H]1CN=C1Br  29.7  -45.1
C=C(F)C(=O)S.COC(=S)CBr>>CO/C(=C\Br)SC(C)(F)C(=O)S  29.9  -6.5
C#CCCC#N.C=CC(N)SN>>C[C@H](C=C=CCC#N)[C@H](N)SN  36.0  -28.1
C/C=N/CO.N/C(Cl)=C(\F)Cl>>C[C@H](/N=C\O)[C@](N)(Cl)[C@H](F)Cl  39.1  -39.5
CPCC1=CC1.N#C/N=C\Cl>>CP(CC1=CC1)N=C=NCCl  44.1  -28.0
C#C/C=C/OC.CC1=C(S)C1F>>COCC=C=CSC1=C(C)C1F  46.0  -17.2
C=CC1CON1.CC(P)CCl>>C[C@H](CCl)PCC[C@H]1CON1  46.4  -26.1
C#CCNC.OC(O)=CF>>C=C(CNC)O/C(O)=C/F  46.8  -32.4
C=C(F)C(=O)S.COC(=S)CBr>>COC(=S)C(Br)C/C(F)=C(\O)S  51.6  -6.7
C=COCC#N.CSC1=NC1C>>C=COC/C=N/C1(SC)N=C1C  52.4  -4.2
COC(O)CP.FC=C1NN1>>CO[C@H](CP)O[C@@H](F)C1NN1  56.8  -36.2
C#CBC=C.O=C1COPO1>>C#CBCCC1OPOC1=O  66.7  -25.0